Easiest reactions found, calculated (gas phase, no zero-point energy; products apart; ±0.6 kcal/mol)

COC/C=C(C)\C=N\C(=O)S

| product | barrier (kcal/mol) | reaction energy (kcal/mol) | kind |
|---|---|---|---|
| COC/C=C(C)\C=[NH+]\C(=O)[S-] | 28 | 6 | [1,3] hydrogen shift |
| COC/C=C(C)\C=N\C(O)=S | 34 | 2 | [1,3] hydrogen shift |
| COC/C=C(/C)C/N=C1/OS1 | 71 | 46 |  |

NC1=C2CC(N=C1Br)O2

| product | barrier (kcal/mol) | reaction energy (kcal/mol) | kind |
|---|---|---|---|
| C=C1OC=NC(Br)=C1N | 5 | -65 | ring opening |
| NC1=C(Br)N=CCC1=O | 17 | -77 | ring opening |
| NC1=C(Br)N=CC1.[C-]#[O+] | 21 | -64 | loss of carbon monoxide |
| N=C1C(Br)=N[C@@H]2C[C@H]1O2 | 31 | -46 | [1,3] hydrogen shift |

O[C@@]12CS[C@]1(O)O2

| product | barrier (kcal/mol) | reaction energy (kcal/mol) | kind |
|---|---|---|---|
| [O-]C1(O)C[S+]=C1O | 9 | 8 | ring opening |
| O=C(O)C1(O)CS1 | 15 | -41 |  |